Lowest calculated barriers found (gas phase, no zero-point energy; reactants and products apart; closed-shell steps only; ±0.5 kcal/mol)

{
  "reactant": "COC1CS1.N",
  "reactions_kcal_mol": [
    {
      "product": "COC(N)CS",
      "reaction_energy": -16,
      "barrier": 37
    },
    {
      "product": "COC(S)CN",
      "reaction_energy": -14,
      "barrier": 47
    }
  ]
}

* * *

{
  "reactant": "CS(=O)(=O)C1CS1.N",
  "reactions_kcal_mol": [
    {
      "product": "CS(N)(=O)(O)C1CS1",
      "reaction_energy": 52,
      "barrier": 58,
      "type": "addition"
    },
    {
      "product": "C.NS(=O)(=O)C1CS1",
      "reaction_energy": -2,
      "barrier": 102
    }
  ]
}

* * *

{
  "reactant": "FC(F)(F)OC1CS1.N",
  "reactions_kcal_mol": [
    {
      "product": "NC(CS)OC(F)(F)F",
      "reaction_energy": -22,
      "barrier": 46
    }
  ]
}

* * *

{
  "reactant": "N.OC1CS1",
  "reactions_kcal_mol": [
    {
      "product": "NC(O)CS",
      "reaction_energy": -20,
      "barrier": 36
    }
  ]
}